Calculated reactions, lowest barriers found (gas phase, no zero-point energy; products apart, ions in contact; from a machine-learned potential, ±2 kJ/mol)

{
 "reactant": "COC(C)(Cl)NCN",
 "reactions_kj_mol": [
  {
   "product": "CO/C(C)=N/C[NH3+].[Cl-]",
   "barrier": 140,
   "reaction_energy": 21,
   "type": "loss of chloride"
  },
  {
   "product": "C=NC(C)(Cl)OC.N",
   "barrier": 236,
   "reaction_energy": 64,
   "type": "loss of ammonia"
  },
  {
   "product": "C/C(Cl)=N\\CN.CO",
   "barrier": 267,
   "reaction_energy": 81,
   "type": "loss of methanol"
  },
  {
   "product": "C=N.COC(C)(N)Cl",
   "barrier": 277,
   "reaction_energy": 79
  }
 ]
}